Hydrogen transfer between molecules, calculated reaction energy and barrier (gas phase, no zero-point energy; relative to separate molecules; products in contact)

reaction energy, barrier in kJ/mol
CC(S)C=C=O.N/C(Br)=C(\O)Cl → CC(S)/C=C\[O-].[NH2+]=C(Br)C(=O)Cl: 81 ± 9, 178 ± 4
CO/C=C\O.[CH2-][S+](C)C → CO/C=C\[O-].C[S+](C)C: -35 ± 3, -8 ± 3
CCC=C=O.[CH2-][S+](C)C → CCC#C[O-].C[S+](C)C: -3 ± 3, 57 ± 3
C/N=N/C=C/P.F[C@@H]1[C@H]2CSN12 → CN[N-]/C=C/P.FC1=[N+]2SCC12: 223 ± 9, 225 ± 12
CS/C=C1/CO1.S=C=C1NCO1 → C/[S+]=C/C1=CO1.[S-]/C=C1/NCO1: 87 ± 9, 150 ± 9
C=C=C/C=N/C.SCCCCl → C=C/C=C/[N-]C.[SH+]=CCCCl: 144 ± 9, 193 ± 9